Lowest calculated barriers found (gas phase, electronic energies; products apart; closed-shell steps only)

# COC[O+](CCC#N)[BH-](C)C

| product | barrier (eV) | reaction energy (eV) | kind |
|---|---|---|---|
| CCC#N.COCOB(C)C | 2.74 ± 0.04 | -2.03 ± 0.03 |  |
| CBOCOC.CCCC#N | 3.54 ± 0.04 | -1.59 ± 0.03 |  |

# CCC(=O)SC(C)/C=C\F

| product | barrier (eV) | reaction energy (eV) | kind |
|---|---|---|---|
| C/C=C/C(F)OC(=S)CC | 1.70 ± 0.03 | 0.52 ± 0.03 | [3,3] sigmatropic shift |
| C=C/C=C\F.CCC(O)=S | 2.21 ± 0.03 | 1.06 ± 0.03 |  |
| C/C=C/C(F)SC(=O)CC | 2.42 ± 0.09 | 0.00 ± 0.03 | [1,3] shift of a group |
| C/C=C1\O[C@@H](CF)[C@H](C)S1 | 2.49 ± 0.03 | 0.19 ± 0.03 |  |
| C/C=C1/O[C@@H](CF)[C@@H](C)S1 | 2.63 ± 0.03 | 0.26 ± 0.03 |  |
| CC=C=CF.CCC(O)=S | 2.73 ± 0.03 | 1.80 ± 0.03 |  |
| C=C/C=C\F.CCC(=O)S | 2.84 ± 0.09 | 0.95 ± 0.03 |  |